Computed reactions and barriers (gas phase, electronic energies; relative to separate molecules; products apart, ions in contact; closed-shell steps only)

C#CCN=[C:1]=C[O:2][OH:3] → C#CC/N=[C:1](\C=[O:2])[OH:3] ([1,3] shift of a group): broken O2-O3; formed C1-O3; barrier 60 ± 9 kJ/mol; ΔE -379 ± 2 kJ/mol

OO[CH:4]=C=[N:3][CH2:2]C#[CH:1] → OO[CH:4](C#[N:3])[CH:1]=C=[CH2:2] ([3,3] sigmatropic shift): broken C2-N3; formed C1-C4; barrier 67 ± 2 kJ/mol; ΔE -161 ± 2 kJ/mol

CC/N=N\C1=N[CH2:1][S:2]1 → CC/N=N\C(N=[CH2:1])=[S:2] (ring opening): broken C1-S2; barrier 90 ± 2 kJ/mol; ΔE -8 ± 2 kJ/mol

C[CH2:1]/N=N\C1=[N:2]CS1 → C/[CH:1]=N/N=C1/SC[NH:2]1 ([1,5] hydrogen shift): broken C1-H3; formed N2-H3; barrier 121 ± 3 kJ/mol; ΔE -89 ± 2 kJ/mol

C[CH2:1]/N=N\[C:2]1=NC[S:3]1 → C/[CH:1]=N/N=[C:2]=NC[SH:3] (rearrangement): broken C1-H4, C2-S3; formed S3-H4; barrier 198 ± 2 kJ/mol; ΔE -47 ± 3 kJ/mol

C[CH2:1]/N=[N:2]\[C:3]1=NCS1 → C1N=[CH:3]S1.C[CH:1]=[N+]=[N-:2] (fragmentation): broken C1-H4, N2-C3; formed C3-H4; barrier 200 ± 3 kJ/mol; ΔE +54 ± 2 kJ/mol

CC/N=N\[C:1]1=NC[S:2]1 → CC/N=N\[C:1]#[N+]C[S-:2] (ring opening): broken C1-S2; barrier 203 ± 9 kJ/mol; ΔE +185 ± 9 kJ/mol

C=C/N=C/[CH:2]=[O:3].NNC[SiH3:1] → C=C/N=C/[CH2:2][O:3][SiH2:1]CNN (addition): broken Si1-H4; formed Si1-O3, H4-C2; barrier 142 ± 3 kJ/mol; ΔE -175 ± 3 kJ/mol

C=C/[N:2]=[CH:3]/C=O.[SiH3]CN[NH2:1] → C=C[NH:2][CH:3](C=O)[NH:1]NC[SiH3] (addition): broken N1-H4; formed N1-C3, H4-N2; barrier 157 ± 3 kJ/mol; ΔE -65 ± 3 kJ/mol

N[NH:1]C[SiH3].O=C/C=N/[CH:3]=[CH2:2] → N[N:1](C[SiH3])[CH2:2][CH2:3]/N=C/C=O (addition): broken N1-H4; formed N1-C2, H4-C3; barrier 170 ± 3 kJ/mol; ΔE -77 ± 3 kJ/mol

C=C/[N:2]=[CH:3]/C=O.NNC[SiH3:1] → C=C[N:2]([SiH2:1]CNN)[CH2:3]C=O (addition): broken Si1-H4; formed Si1-N2, H4-C3; barrier 196 ± 3 kJ/mol; ΔE -163 ± 3 kJ/mol

NNC[SiH3:1].O=C/[CH:3]=N/C=[CH2:2] → NNC[SiH2:1][CH:3](C=O)/N=C/[CH3:2] (addition): broken Si1-H4; formed Si1-C3, H4-C2; barrier 200 ± 3 kJ/mol; ΔE -133 ± 3 kJ/mol

NNC[SiH3:1].O=C/[CH:3]=N/C=[CH2:2] → NNC[SiH2:1][CH2:2]/C=N/[CH2:3]C=O (addition): broken Si1-H4; formed Si1-C2, H4-C3; barrier 202 ± 3 kJ/mol; ΔE -133 ± 3 kJ/mol

C1=[C:2]=NCCS1.ClC1=NCC1[SH:1] → C1=[S+]CCN=[CH:2]1.ClC1=NCC1[S-:1] (hydrogen transfer between molecules): broken S1-H3; formed H3-C2; barrier 52 ± 9 kJ/mol; ΔE 0 ± 9 kJ/mol

C1CS[CH:3]=[C:2]=N1.ClC1=NCC1[SH:1] → ClC1=NCC1[S:1][C:2]1=NCCS[CH2:3]1 (addition): broken S1-H4; formed S1-C2, H4-C3; barrier 89 ± 4 kJ/mol; ΔE -238 ± 4 kJ/mol

C/C([OH:3])=[CH:4]/Br.C/[C:1](Cl)=[CH:2]\CF → CC(=[O:3])[C@H:4](Br)[C@@:1](C)(Cl)[CH2:2]CF (addition): broken O3-H5; formed C1-C4, C2-H5; barrier 147 ± 3 kJ/mol; ΔE -135 ± 3 kJ/mol

C/C([OH:3])=[CH:4]/Br.C/[C:1](Cl)=[CH:2]\CF → CC(=[O:3])[C@@H:4](Br)[C@H:2](CF)[C@@H:1](C)Cl (addition): broken O3-H5; formed C1-H5, C2-C4; barrier 149 ± 3 kJ/mol; ΔE -133 ± 3 kJ/mol

C/[C:1](Cl)=[CH:2]\CF.O/C([CH3:3])=[CH:4]\Br → C[C@@:1](Cl)([CH2:2]CF)[C@H:4](Br)C(O)=[CH2:3] (addition): broken C3-H5; formed C1-C4, C2-H5; barrier 167 ± 3 kJ/mol; ΔE -90 ± 3 kJ/mol

C/[C:1](Cl)=C\[CH2:2]F.C/[C:3](O)=[CH:4]/Br → C[C@@:1](Cl)(/C=[CH:2]/F)[C@@:3](C)(O)[CH2:4]Br (addition): broken C2-H5; formed C1-C3, H5-C4; barrier 189 ± 3 kJ/mol; ΔE -76 ± 3 kJ/mol

CC/C([NH2:1])=[C:2](/CN)NC → CCC(=[NH:1])[CH:2](CN)NC ([1,3] hydrogen shift): broken N1-H3; formed C2-H3; barrier 271 ± 3 kJ/mol; ΔE -17 ± 3 kJ/mol

C[NH:3]/C(CN)=C(/N)[CH2:2][CH3:1] → C/[N:3]=C(\CN)C(N)=[CH2:2].[CH4:1] (loss of methane): broken C1-C2, N3-H4; formed C1-H4; barrier 298 ± 3 kJ/mol; ΔE +51 ± 3 kJ/mol

CC/C(N)=[C:1](\NC)[CH2:2][NH2:3] → CC/C(N)=[CH:1]\NC.[CH2:2]=[NH:3] (fragmentation): broken C1-C2, N3-H4; formed C1-H4; barrier 432 ± 3 kJ/mol; ΔE +103 ± 3 kJ/mol

CN/C(CN)=[C:2](\[CH2:1]C)[NH2:3] → CNC(CN)=[C:2]=[NH:3].C[CH3:1] (loss of ethane): broken C1-C2, N3-H4; formed C1-H4; barrier 475 ± 3 kJ/mol; ΔE +125 ± 3 kJ/mol

CC/[C:2]([SiH3])=C(/C=[CH2:1])CS → CC[C:2]1([SiH3])C(CS)=C[CH2:1]1 (ring closure (ring of 4)): formed C1-C2; barrier 166 ± 3 kJ/mol; ΔE +31 ± 3 kJ/mol

C=C/[C:1](C[SH:2])=[C:3](\[SiH3])CC → C=C[C@:1]1([C@H:3]([SiH3])CC)C[S:2]1 (rearrangement): broken S2-H4; formed C1-S2, C3-H4; barrier 220 ± 9 kJ/mol; ΔE +1 ± 3 kJ/mol

CC/C(=C(/C=[CH2:1])CS)[SiH3:2] → CCC(/C(=C\[CH3:1])CS)=[SiH2:2] ([1,5] hydrogen shift): broken Si2-H3; formed C1-H3; barrier 255 ± 9 kJ/mol; ΔE +71 ± 3 kJ/mol

C[CH2:2]/C([SiH3])=C(/C=[CH2:1])CS → C/[CH:2]=C([SiH3])/C(=C\[CH3:1])CS ([1,5] hydrogen shift): broken C2-H3; formed C1-H3; barrier 284 ± 3 kJ/mol; ΔE -5 ± 3 kJ/mol

[SiH3]/[C:2](C[CH3:3])=C(\C=[CH2:1])CS → [SiH3][C:2]1(/C(=C\[CH3:1])CS)C[CH2:3]1 (rearrangement): broken C3-H4; formed C1-H4, C2-C3; barrier 308 ± 3 kJ/mol; ΔE +25 ± 3 kJ/mol

CC/C(=C(\S)[CH2:2][OH:3])[NH2:1] → CCC(C(S)=[CH2:2])=[NH:1].[OH2:3] (loss of water): broken N1-H4, C2-O3; formed O3-H4; barrier 149 ± 2 kJ/mol; ΔE +32 ± 2 kJ/mol

CC/C([NH2:1])=[C:2](\S)C[OH:3] → CCC(=[NH:1])[CH:2](S)C[OH:3] (rearrangement): broken N1-H4, O3-H5; formed C2-H5, O3-H4; barrier 232 ± 2 kJ/mol; ΔE -10 ± 2 kJ/mol

CC/C(N)=[C:1](\[SH:2])[CH2:3]O → CCC(N)=[C:1]=[S:2].O[CH3:3] (loss of methanol): broken C1-C3, S2-H4; formed C3-H4; barrier 387 ± 2 kJ/mol; ΔE +143 ± 2 kJ/mol